Isomers, calculated energies in kcal/mol (gas phase, electronic energies; best shapes found; from a machine-learned potential, ±0.5 kcal/mol)

O=C=CC#CC(Cl)Br < O=C=C1C/C1=C(\Cl)Br < O=C1CC1=C=C(Cl)Br
0.0, 11.1, 29.9

---

C=CC([O-])(C=C)C1CC1 < C=CC1(C=C)[CH-]CCO1 < [CH-]=CC(O)(C=C)C1CC1 < C=[C-]C(O)(C=C)C1CC1 < C=CC(O)(C=C)[C-]1CC1
0.0, 17.7, 20.0, 23.2, 29.4

---

COC1C=CPC1 < COC1C=CCP1 < C=C/C=C\POC < C=C/C=C(\P)OC
0.0, 0.4, 4.7, 16.8

---

N[C@@]1(CO)CCCC[Si@H]1S < NC(CO)CCCC[SiH]=S < CCCC/[Si](S)=C(/N)CO
0.0, 20.7, 35.8

---

C=NCCC(N)=O < NC1=CCNCO1 < N=C=CCNCO < [NH-]C1=CCNC[OH+]1
0.0, 13.0, 37.6, 73.2

---

N#CCN1C=CCC1 < C=C=NC1C=NCC1 < N=C1CN2CC=CC12
0.0, 18.9, 21.1